[4+2] cycloaddition, calculated barrier and reaction energy (gas phase, electronic energies; relative to separate molecules; ±0.9 kcal/mol)

(barrier, reaction energy; kcal/mol)
C=C(O)P(C)Cl.C=CC=C=C=N>>CP(Cl)C1(O)CCC=CC1=C=N  16.1  -58.6
C=C(O)P(C)Cl.C=CC=C=C=N>>CP(Cl)C1(O)CC=CC(=C=N)C1  16.1  -57.3
Cc1ncoc1Cl.N=COC#CCl>>CC1=N[C@H]2O[C@]1(Cl)C(OC=N)=C2Cl  21.2  -35.6
ClC1C=COC1.SC#CC#CBr>>SC1=C=C=C(Br)[C@@H]2[C@H]1OC[C@H]2Cl  25.5  -12.2
Cc1ncnoc1=O.Sc1ccco1>>CC1=N[C@H]2N(OC1=O)[C@H]1C=C[C@]2(S)O1  27.0  7.7
C=C(C)CN1NN1.OCC1=NC=CN1>>C[C@]1(CN2NN2)C[C@@H]2C=N[C@@]1(CO)N2  29.6  -5.8